Computed reactions, easiest found (electronic energies, gas phase; closed-shell steps only)

reaction, reaction energy, barrier (eV)
C=C(/C=C/C)C(=C)C(C)CC>>C=C(/C=C/C)[C@]1(C)C[C@H]1CC  0.23 ± 0.02  3.35 ± 0.09